Lowest calculated barriers found (gas phase, electronic energies; products apart; closed-shell steps only)

reactant: CC(C)(O)C(=O)C(O)S
product: CC(C)(O)C(O)(S)C=O
barrier: 30 ± 1 kcal/mol
reaction energy: 4 ± 1 kcal/mol

reactant: CC(C)(O)C(=O)C(O)S
product: CC(C)(O)C(=O)C([OH2+])[S-]
barrier: 35 ± 1 kcal/mol
reaction energy: 29 ± 1 kcal/mol

reactant: CC(C)(O)C(=O)C(O)S
product: CC(C)(O)C(=O)C=S.O
barrier: 38 ± 1 kcal/mol
reaction energy: 19 ± 1 kcal/mol

reactant: CC(C)(O)C(=O)C(O)S
product: CC(C)(O)C(=O)C=O.S
barrier: 57 ± 1 kcal/mol
reaction energy: 18 ± 1 kcal/mol

reactant: CC(C)(O)C(=O)C(O)S
product: CC1(C)O[C@]1(O)[C@H](O)S
barrier: 58 ± 1 kcal/mol
reaction energy: 18 ± 1 kcal/mol

reactant: CC(C)(O)C(=O)C(O)S
product: CC(C)(O)/C(O)=C(\O)S
barrier: 74 ± 1 kcal/mol
reaction energy: 11 ± 1 kcal/mol

reactant: CC(C)(O)C(=O)C(O)S
product: C=C(C)C(=O)C(O)S.O
barrier: 74 ± 1 kcal/mol
reaction energy: 16 ± 1 kcal/mol

reactant: N#Cc1ccc(CS(N)(=O)=O)cc1
product: N#CC1=C[C@H]2[C@@H](C=C1)[C@@H]2S(N)(=O)=O
barrier: 86 ± 2 kcal/mol
reaction energy: 36 ± 1 kcal/mol

reactant: SN=C1C[NH+]([c-]2cnnn2)C1
product: C=C(CNc1c[n-]nn1)N=[SH+]
barrier: 21 ± 1 kcal/mol
reaction energy: 4 ± 2 kcal/mol

reactant: SN=C1C[NH+]([c-]2cnnn2)C1
product: SN=C1CN(C2=NN=NC2)C1
barrier: 51 ± 1 kcal/mol
reaction energy: -17 ± 1 kcal/mol